Lowest calculated barriers found (gas phase, no zero-point energy; products apart; closed-shell steps only)

reaction, reaction energy, barrier (kJ/mol)
CC(Cl)(C#CCF)N=C=N -> CC(Cl)=C=C(CF)NC#N | -39 ± 3 | 133 ± 3
CC(Cl)(C#CCF)N=C=N -> C/C(C#CCF)=N/C#N.Cl | 11 ± 3 | 156 ± 3
O=CC1(CCl)CO1 -> ClCC1=COCO1 | -21 ± 2 | 202 ± 2
O=CC1(CCl)CO1 -> O=CC1(Cl)COC1 | 8 ± 2 | 251 ± 2
O=CC1(CCl)CO1 -> O=C/C(=C/Cl)CO | -50 ± 2 | 272 ± 2
O=CC1(CCl)CO1 -> O=C/C(=C\Cl)CO | -53 ± 2 | 276 ± 2
BrC1=NOC2C=C2O1 -> N#CBr.O=C=CC=O | -344 ± 2 | 114 ± 2
[SiH3]C/N=C1\OC2=C1C2 -> O=C1CC1=C=NC[SiH3] | -251 ± 3 | 30 ± 3
CCC1(Br)CO1 -> CCC(=O)CBr | -100 ± 2 | 169 ± 2
CCC1(Br)CO1 -> Br.C/C=C1\CO1 | 123 ± 2 | 201 ± 2
CCC1(Br)CO1 -> CCC(Br)C=O | -84 ± 2 | 237 ± 9
CCC1(Br)CO1 -> C/C=C(\Br)CO | -43 ± 2 | 270 ± 2
CCC1(Br)CO1 -> C/C=C(/Br)CO | -36 ± 2 | 280 ± 2
CCC1(Br)CO1 -> C/C=C\Br.C=O | 47 ± 2 | 347 ± 2
CS[C@@]1(C)CC[C@]1(N)O -> CSC1(C)CCC1=O.N | 31 ± 3 | 169 ± 3
CS[C@@]1(C)CC[C@]1(N)O -> CSC(C)CCC(N)=O | -104 ± 3 | 237 ± 3
CS[C@@]1(C)CC[C@]1(N)O -> CCC(C)(SC)C(N)=O | -113 ± 3 | 245 ± 3
CS[C@@]1(C)CC[C@]1(N)O -> C=C1CCC1(N)O.CS | 119 ± 3 | 329 ± 3
CS[C@@]1(C)CC[C@]1(N)O -> CCC(C)(SC)C(=N)O | -52 ± 3 | 355 ± 3
CCC(C)(CC)C[SiH3] -> CC.CC/C(C)=C\[SiH3] | 81 ± 2 | 424 ± 2
CCC(C)(CC)C[SiH3] -> C=C(CC)CC.C[SiH3] | 80 ± 2 | 437 ± 2
CCC(C)(CC)C[SiH3] -> C/C=C(\C)CC.C[SiH3] | 75 ± 2 | 441 ± 2
CCC(C)(CC)C[SiH3] -> C=C(CC)C[SiH3].CC | 84 ± 2 | 465 ± 2
C#CC=C=C(CSC)NC=C -> C#C/C=C\C(=C)NC=C.C=S | 45 ± 3 | 159 ± 3
C#CC=C=C(CSC)NC=C -> C#CC(C#CCSC)CC=N | 6 ± 3 | 183 ± 3
C#CC=C=C(CSC)NC=C -> C#CC=C=C(CSC)/N=C/C | -2 ± 3 | 282 ± 3
C[C@@]12C[C@@H](O1)[C@H](F)CO2 -> C=C(C)OCC(F)C=O | 17 ± 3 | 171 ± 3
C[C@@]12C[C@@H](O1)[C@H](F)CO2 -> CC1=C[C@@H](O)[C@H](F)CO1 | -51 ± 3 | 210 ± 3
C[C@@]12C[C@@H](O1)[C@H](F)CO2 -> C=CC(F)COC(C)=O | -75 ± 3 | 211 ± 3
C[C@@]12C[C@@H](O1)[C@H](F)CO2 -> C[C@]12C[C@H](C=CO1)O2.F | 47 ± 3 | 266 ± 3
C[C@@]12C[C@@H](O1)[C@H](F)CO2 -> C=C1C[C@H]([C@H](F)CO)O1 | 54 ± 3 | 274 ± 3
C[C@@]12C[C@@H](O1)[C@H](F)CO2 -> CC1=C[C@H]([C@H](F)CO)O1 | 66 ± 3 | 280 ± 3
C[C@@]12C[C@@H](O1)[C@H](F)CO2 -> CC(=O)C[C@H]1OC[C@H]1F | 4 ± 3 | 308 ± 3
C[C@@]12C[C@@H](O1)[C@H](F)CO2 -> CC1(O)CC=C(F)CO1 | -61 ± 3 | 311 ± 3
C=C/C(CC)=C1\CC1N -> CCC1=CCC/C1=C/N | -157 ± 3 | 129 ± 3
C=C/C(CC)=C1\CC1N -> C=C[C-](CC)C1=CC1[NH3+] | 211 ± 3 | 265 ± 3
C=C/C(CC)=C1\CC1N -> C=C/C(CC)=C(\C)C=N | -100 ± 3 | 356 ± 3
C=CN(CP)C(C)=O -> C=C/N=C(\C)O.C=P | 131 ± 2 | 203 ± 2
C=CN(CP)C(C)=O -> C/C=N/C(C)=O.C=P | 100 ± 2 | 215 ± 2
C=CN(CP)C(C)=O -> C=CN(CP)C(=C)O | 106 ± 2 | 277 ± 2
C=CN(CP)C(C)=O -> CC(=O)N1CCPC1 | -77 ± 2 | 358 ± 2
C/N=C/C1(NC)C=C1Cl -> C/N=C/C(=C\[C]Cl)NC | -8 ± 3 | 46 ± 3
C/N=C/C1(NC)C=C1Cl -> C=C(Cl)C(=C=NC)NC | -96 ± 3 | 133 ± 3
C/N=C/C1(NC)C=C1Cl -> C=[NH+][C-](/C=C/Cl)/C=N/C | -94 ± 3 | 176 ± 3